Computed activation energies (gas phase, no zero-point energy; ±0.09 eV)

{"reactant": "O=NC1OC=NSO1", "reactions_ev": [{"product": "O=CO/C=N\\SN=O", "barrier": 1.2}, {"product": "O=CN=O.O=CN=S", "barrier": 1.56, "type": "retro-[4+2] cycloaddition"}, {"product": "O/N=C1\\OC=NSO1", "barrier": 3.23, "type": "[1,3] hydrogen shift"}]}